[R]CC(O)C1CC1: computed barriers against R (gas phase, electronic energies; products apart; closed-shell steps only; lowest routes found; ±0.5 kcal/mol)

R = 2-oxopropyl: CC(=O)CCC(O)C1CC1 → CCC(C)=O.O=CC1CC1

barrier, reaction energy (kcal/mol)
R = trimethylsilyl, 81, 10
R = silyl, 84, 10
R = ethyl, 87, 11
R = 2-oxopropyl, 89, 12
R = dimethylamino, 89, 15